Computed activation energies (gas phase, no zero-point energy; relative to separate molecules; closed-shell steps only; machine-learned potential)

{
  "reactant": "O=C[C@@H]1C[C@@H]1[C@H]1CO1",
  "reactions_kcal_mol": [
    {
      "product": "O=CC[C@H]1C[C@H]1C=O",
      "barrier": 59,
      "error": 2
    },
    {
      "product": "CC(=O)[C@H]1C[C@H]1C=O",
      "barrier": 61,
      "error": 2
    },
    {
      "product": "O=CC1C/C1=C\\CO",
      "barrier": 69,
      "error": 1
    }
  ]
}

{
  "reactant": "C=C1CC(=N)S1.ClC1=CCCO1",
  "reactions_kcal_mol": [
    {
      "product": "N=C1C=C(CC2(Cl)CCCO2)S1",
      "barrier": 37,
      "error": 1,
      "type": "addition"
    },
    {
      "product": "C=C1C[C@@](N)([C@@]2(Cl)C=CCO2)S1",
      "barrier": 41,
      "error": 1,
      "type": "addition"
    },
    {
      "product": "C[C@@]1([C@]2(Cl)C=CCO2)CC(=N)S1",
      "barrier": 42,
      "error": 1,
      "type": "addition"
    },
    {
      "product": "C=C1C=C(N[C@@H]2CCO[C@H]2Cl)S1",
      "barrier": 49,
      "error": 1,
      "type": "addition"
    },
    {
      "product": "C=C1C[C@@H]2CCO[C@]2(Cl)C(=N)S1",
      "barrier": 66,
      "error": 2
    }
  ]
}